Hydrogen transfer between molecules: 6 computed examples (gas phase, electronic energies; relative to the pair in contact; products in contact; from a machine-learned potential, ±0.8 kcal/mol)

(barrier, reaction energy; kcal/mol)
CSC(=O)CC1CC1.C[S-]>>CS.CS/C([O-])=C/C1CC1  11.4  7.5
C=C[O-].CSC(=O)CC(F)F>>C=CO.CS/C([O-])=C/C(F)F  3.8  -9.8
CSC(=O)CCc1ccccc1.[OH-]>>O.[CH2-]SC(=O)CCc1ccccc1  2.2  -3.0
CSC(=O)CC#N.O=P([O-])(O)O>>CS/C([O-])=C/C#N.O=P(O)(O)O  12.5  3.0
C=C[O-].CSC(=O)CC1CO1>>C=CO.CS/C([O-])=C\C1CO1  7.4  -0.6
CSC(=O)Cc1ccc(Cl)cc1.[CH2-]C#N>>CC#N.[CH2-]SC(=O)Cc1ccc(Cl)cc1  16.9  10.8